Computed reactions, easiest found (gas phase, no zero-point energy; reactants and products apart; machine-learned potential, ±4 kJ/mol)

**CC(C)(O)C(O)C=N**

| product | reaction energy (kJ/mol) | barrier (kJ/mol) | kind |
|---|---|---|---|
| CC(C)=O.N/C=C/O | 72 | 186 | loss of acetone |
| C=C(C)O.N/C=C\O | 97 | 262 |  |
| C=C(C)C(O)C=N.O | 61 | 288 | loss of water |
| CC(C)=C(O)C=N.O | 20 | 292 | loss of water |

**C=C=C=CC=O.N/C=C/C=C=O**

| product | reaction energy (kJ/mol) | barrier (kJ/mol) | kind |
|---|---|---|---|
| C=C=C1C(=O)C=C[C@@H](N)[C@H]1C=O | -216 | 45 | [4+2] cycloaddition |
| C=C=C1[C@@H](C=O)C(=O)C=C[C@H]1N | -214 | 58 | [4+2] cycloaddition |
| NC1C=CC(=O)C(=C=CC=O)C1 | -236 | 88 | [4+2] cycloaddition |
| CC#CC(C=O)C(=O)/C=C\C=N | -147 | 94 | addition |
| N[C@H]1[C@@H](C=O)C#CC[C@@H]1C=C=O | -35 | 106 | [4+2] cycloaddition |